Isomers, calculated energies in kJ/mol (gas phase, no zero-point energy; best shapes found; machine-learned potential, ±3 kJ/mol)

| isomer | energy |
|---|---|
| CCC1=C(C)CCSC1 | 0 |
| C=C1CCSCC1CC | 5 |
| C=C(CC)C1(C)CCS1 | 70 |
| C=C(CC)C(=C)CCS | 77 |
| CCC1=C(CCS)CC1 | 101 |
| C=C(CCS)C1(C)CC1 | 111 |